Calculated reactions, lowest barriers found (gas phase, no zero-point energy; products apart; from a machine-learned potential)

reaction, reaction energy, barrier (kcal/mol)
CC(C)(N)CC(C)(O)O>>CC(=O)CC(C)(C)N.O  9.5 ± 0.6  50.0 ± 0.6
CC(C)(N)CC(C)(O)O>>C/C(O)=C/C(C)(C)N.O  23.5 ± 0.6  73.7 ± 0.6
CC(C)(N)CC(C)(O)O>>CC(C)=CC(C)(O)O.N  19.9 ± 0.6  76.8 ± 0.6
CC(C)(N)CC(C)(O)O>>CC(=O)O.CC(C)(C)N  0.5 ± 0.6  87.5 ± 0.7
CC(C)(N)CC(C)(O)O>>C.CC(=N)CC(C)(O)O  12.2 ± 0.6  88.2 ± 2.1
CC(C)(N)CC(C)(O)O>>C.C/C(N)=C\C(C)(O)O  21.0 ± 0.6  107.6 ± 2.1